Isomers by computed energy, kJ/mol (gas phase, no zero-point energy; best shapes found)

CC1=N[C@@](C)(N)C[C@H](F)N1  0
CC(=N)CC(F)NC(C)=N  50 ± 3
C=C(N)CC(F)NC(C)=N  66 ± 3
CC1=N[C@@](C)([NH3+])C[C@H](F)[N-]1  165 ± 3

C=C(F)SC(=S)COC#N  0
C=C(F)S/C(S)=C\OC#N  28 ± 3
C=C(F)SC(=S)C1OC1=N  39 ± 3

C=C(O)CBF  0
C=C(F)CBO  10 ± 2
OC1(F)CBC1  184 ± 2

NCC1(O)C=NC1  0
C=C(/C=N/O)CN  54 ± 2
NCC1C=[N+]([O-])C1  128 ± 2
NCC1=CN(O)C1  169 ± 2

CN/N=C(\Br)C(=N)O  0
CNNC(=N)C(=O)Br  7 ± 2
CN/[NH+]=C(\Br)C(=N)[O-]  128 ± 2
CNNC1(Br)NC1=O  158 ± 2

CC(C)C(N)C(=S)C#N  0
CC(C)/C(C#[N+][S-])=C/N  56 ± 9
C[C@@H]1C[C@@H](C#[N+][S-])[C@H]1N  107 ± 9
CC(C)C1NC1=C=NS  248 ± 9
CC(C)C(N)C#CN=S  248 ± 9